Calculated relative energies of isomers, kJ/mol (electronic energies, gas phase; best shapes found; ±3 kJ/mol)

C=C(C)NC(=O)O  0
CC(C)=NC(=O)O  11
C=C(C)N=C(O)O  74
CC1=NC(O)(O)C1  132

CC(=O)N/C(C)=C(/C)O  0
C=C(NC(C)O)C(C)=O  61
C=C1N[C@@H](C)O[C@@]1(C)O  70
C[C@@H]1N[C@]2(C)O[C@]2(C)O1  105
C=C(/N=C\C)C(C)(O)O  108
C=COC(C)(O)C(C)=N  114

CCC(C)(N)N(C)C  0
CN(C)CC(C)(C)N  0
CC(CN)CN(C)C  12

C/C=C\C(C)=C(/[SiH3])C#N  0
CC1=C[C@@H](C)[C@@]1([SiH3])C#N  33
C=C=CC(C)C([SiH3])=C=N  162